Computed reactions, easiest found (electronic energies, gas phase; reactants and products apart; closed-shell steps only)

{"reactant": "CC(=O)SC(F)C1=CCO1", "reactions_kj_mol": [{"product": "C=CC(=O)C(F)SC(C)=O", "barrier": 115, "reaction_energy": -110, "error": 3, "type": "ring opening"}, {"product": "C=C(O)SC(F)C1=CCO1", "barrier": 299, "reaction_energy": 79, "error": 3, "type": "[1,3] hydrogen shift"}, {"product": "C#CC(F)SC(C)=O.C=O", "barrier": 332, "reaction_energy": 96, "error": 3, "type": "retro-[2+2] cycloaddition"}, {"product": "CC(=O)SC1OCC=C1F", "barrier": 363, "reaction_energy": -95, "error": 3}]}
{"reactant": "C[C@@H](O)[C@H](OC(C)(C)O)SS", "reactions_kj_mol": [{"product": "CC(C)=O.C[C@@H](O)[C@H](O)SS", "barrier": 196, "reaction_energy": 37, "error": 3, "type": "loss of acetone"}, {"product": "C.CC(=O)O[C@H](SS)[C@@H](C)O", "barrier": 344, "reaction_energy": -6, "error": 3, "type": "loss of methane"}]}
{"reactant": "C#CCC(=O)C(C)C(C)C", "reactions_kj_mol": [{"product": "CC(C)C(C)c1ccco1", "barrier": 250, "reaction_energy": -127, "error": 2}, {"product": "C#C/C=C(/O)C(C)C(C)C", "barrier": 260, "reaction_energy": 28, "error": 2, "type": "[1,3] hydrogen shift"}, {"product": "CC(C)[C@@H](C)[C@H]1C=C=CO1", "barrier": 271, "reaction_energy": 176, "error": 2}, {"product": "CC(C)[C@@H](C)[C@@H]1C=C=CO1", "barrier": 275, "reaction_energy": 176, "error": 2}, {"product": "C=C=C.CC(=C=O)C(C)C", "barrier": 288, "reaction_energy": 115, "error": 2}, {"product": "C#CCC=O.C=CC(C)C", "barrier": 338, "reaction_energy": 130, "error": 2}]}
{"reactant": "CNC(F)(Cl)C#N", "reactions_kj_mol": [{"product": "C/N=C(/F)C#N.Cl", "barrier": 142, "reaction_energy": 33, "error": 2, "type": "loss of hydrogen chloride"}, {"product": "C/N=C(\\Cl)C#N.F", "barrier": 194, "reaction_energy": 24, "error": 2, "type": "loss of hydrogen fluoride"}, {"product": "C/N=C(/Cl)C#N.F", "barrier": 213, "reaction_energy": 30, "error": 2, "type": "loss of hydrogen fluoride"}, {"product": "C/N=C(\\F)Cl.[C-]#[NH+]", "barrier": 235, "reaction_energy": 126, "error": 2}, {"product": "C=N.N=C=C(F)Cl", "barrier": 308, "reaction_energy": 231, "error": 2}]}
{"reactant": "ClC1N=CCO1.FCC12C=C1N2", "reactions_kj_mol": [{"product": "FCC1=C[C@@H]([C@H]2C=N[C@@H](Cl)O2)N1", "barrier": 63, "reaction_energy": -310, "error": 4}]}
{"reactant": "CCC(COC)SS", "reactions_kj_mol": [{"product": "C/C=C/COC.SS", "barrier": 298, "reaction_energy": 108, "error": 2}, {"product": "CCC(=S)COC.S", "barrier": 305, "reaction_energy": 94, "error": 9, "type": "loss of hydrogen sulfide"}]}